Computed reactions and their energies (gas phase, electronic energies; relative to separate molecules; products apart, ions in contact; closed-shell steps only)

COC(C)(C=O)N[O:1][CH2:2]N>>COC(C)(C=O)N[O-:1].[NH2+]=[CH2:2]
broken O1–C2
ΔE = 215 ± 3 kJ/mol

C[O:1][C:2](C)(NOCN)[CH:3]=O>>C[C:2]NOCN.C[OH:1].[O+]#[C-:3]
broken O1–C2, C2–C3, C3–H4; formed O1–H4
ΔE = 201 ± 3 kJ/mol

CC(=N)[C:3]1(C(C)=O)C(=[CH2:1])[O:2]1>>CC(=N)[C:3]1(C(C)=O)C(=[O:2])[CH2:1]1
broken O2–C3; formed C1–C3
ΔE = -41 ± 3 kJ/mol

C=[C:1]1[O:2][C:3]1(C(C)=O)[C:4](C)=N>>C=[C:1]([C:3](C(C)=O)=[O:2])[C:4](C)=N
broken C1–O2, C3–C4; formed C1–C4
ΔE = -123 ± 3 kJ/mol

C=C1OC1(C([CH3:1])=[NH:2])[C:3](C)=[O:4]>>C=C1O[C@]12C(=[CH2:1])[NH:2][C@@:3]2(C)[OH:4]
broken C1–H5; formed N2–C3, O4–H5
ΔE = 81 ± 3 kJ/mol

C=C1OC1(C(C)=[NH:1])[C:2](C)=[O:3]>>C=C1O[C@]12C(C)=[N:1][C@:2]2(C)[OH:3]
broken N1–H4; formed N1–C2, O3–H4
ΔE = 64 ± 3 kJ/mol

C[C:2](C#[CH:1])(CF)[O:3][PH2:4]>>C[C:2](=C=[CH2:1])CF.[O:3]=[PH:4]
broken C2–O3, P4–H5; formed C1–H5
ΔE = 36 ± 2 kJ/mol

C#C[C:1](CF)([CH3:2])[O:3]P>>C#C[C:1](CF)=[CH2:2].P[OH:3]
broken C1–O3, C2–H4; formed O3–H4
ΔE = 55 ± 2 kJ/mol

C#C[C:1](C)([CH2:2]F)[O:3]P>>C#C/[C:1](C)=[CH:2]\F.P[OH:3]
broken C1–O3, C2–H4; formed O3–H4
ΔE = 48 ± 2 kJ/mol

CC(OP)([C:2]#[CH:1])[CH2:3][F:4]>>CC1(OP)/[C:2](=[CH:1]/[F:4])[CH2:3]1
broken C3–F4; formed C1–F4, C2–C3
ΔE = 9 ± 2 kJ/mol

CCC/C(=[N:1]\C)[O:2][C:3](N)(N)[OH:4]>>CCCC([NH:1]C)=[O:2].N[C:3](N)=[O:4]
broken O2–C3, O4–H5; formed N1–H5
ΔE = -88 ± 3 kJ/mol

CCC/[C:1](=N\C)[O:2][C:3](N)(O)[NH2:4]>>CCC/[C:1](=N\C)[NH2:4].N[C:3](O)=[O:2]
broken C1–O2, C3–N4; formed C1–N4
ΔE = -32 ± 3 kJ/mol

CCC/C(=N\C)O[C:1](N)([NH2:2])[OH:3]>>CCC/C(=N\C)O[C:1](N)=[NH:2].[OH2:3]
broken C1–O3, N2–H4; formed O3–H4
ΔE = 60 ± 3 kJ/mol

C[CH2:1][CH2:2]/C(=N\[CH3:3])OC(N)(N)O>>C[CH3:1].NC(N)(O)OC(N=[CH2:3])=[CH2:2]
broken C1–C2, C3–H4; formed C1–H4
ΔE = 152 ± 3 kJ/mol

C[NH:3]C1=C(F)C1.O=c1ss[s:1][c:2]1=O>>C[N:3](C1=C(F)C1)[C:2](=O)C(=O)SS[SH:1]
broken S1–C2, N3–H4; formed S1–H4, C2–N3
ΔE = -92 ± 4 kJ/mol

C[NH:3]C1=C(F)C1.O=c1sss[c:1]1=[O:2]>>C[N:3](C1=C(F)C1)[C:1]1([OH:2])SSSC1=O
broken N3–H4; formed C1–N3, O2–H4
ΔE = -60 ± 4 kJ/mol

C[CH:1]([CH3:2])[N:3](C)C(N)=[C:4]=O>>C/[N:3]=C(/N)[CH:4]=O.C[CH:1]=[CH2:2]
broken C1–N3, C2–H5; formed C4–H5
ΔE = 0 ± 3 kJ/mol

CC(C)[N:1](C)C(=C=O)[NH2:2]>>CC(C)[NH+:1](C)C(=C=O)[NH-:2]
broken N2–H3; formed N1–H3
ΔE = 170 ± 3 kJ/mol

CC(N(C)C(N)=[C:2]=[O:3])[CH3:1]>>CC1N(C)C(N)=[C:2]([OH:3])[CH2:1]1
broken C1–H4; formed C1–C2, O3–H4
ΔE = -93 ± 3 kJ/mol

C1C[CH2:1][CH:2]([F:3])O1>>C1C[CH:1]=[CH:2]O1.[FH:3]
broken C1–H4, C2–F3; formed F3–H4
ΔE = 86 ± 2 kJ/mol

C1C[CH2:3][O:2][CH:1]1[F:4]>>C(C[CH2:3][F:4])[CH:1]=[O:2]
broken C1–F4, O2–C3; formed C3–F4
ΔE = 31 ± 2 kJ/mol

FC1C[CH2:1][CH2:3][O:2]1>>FC(C[CH:1]=[CH2:3])[OH:2]
broken C1–H4, O2–C3; formed O2–H4
ΔE = 36 ± 2 kJ/mol

F[CH:2]1[CH2:1]CC[O:3]1>>F/[CH:2]=[CH:1]\CC[OH:3]
broken C1–H4, C2–O3; formed O3–H4
ΔE = 85 ± 2 kJ/mol

F[CH:2]1[CH2:1]CC[O:3]1>>F/[CH:2]=[CH:1]/CC[OH:3]
broken C1–H4, C2–O3; formed O3–H4
ΔE = 83 ± 2 kJ/mol

C/[CH:4]=C(\Cl)C#[CH:3].NC([BH2:1])=[C:2](Cl)Cl>>C[CH:4]1C(Cl)=C=[CH:3][BH2-:1]C(=[NH2+])[C:2]1(Cl)Cl
formed B1–C3, C2–C4
ΔE = -113 ± 4 kJ/mol

C#C/[C:2](Cl)=[CH:3]/C.NC(=C(Cl)Cl)[BH2:1]>>C#C[C@H:2](Cl)[C@@H:3](C)[BH:1]C(N)=C(Cl)Cl
broken B1–H4; formed B1–C3, H4–C2
ΔE = -122 ± 4 kJ/mol

C/[CH:3]=C(\Cl)C#[CH:2].NC(=C(Cl)Cl)[BH2:1]>>C[CH:3](C(Cl)=C=[CH2:2])[BH:1]C(N)=C(Cl)Cl
broken B1–H4; formed B1–C3, H4–C2
ΔE = -133 ± 4 kJ/mol

BC([NH2:1])=[C:2](Cl)Cl.C/C=C(\Cl)[C:4]#[CH:3]>>BC(=[NH:1])[C:2](Cl)(Cl)[C:4](/C(Cl)=C/C)=[CH2:3]
broken N1–H5; formed C2–C4, H5–C3
ΔE = -124 ± 4 kJ/mol